Computed reactions, easiest found (gas phase, no zero-point energy; relative to the pair in contact; products in contact)

reactant: C[S-].FC(F)(F)OC1CS1
product: CSCC([S-])OC(F)(F)F
barrier: 5.8 ± 0.7 kcal/mol
reaction energy: -27.5 ± 0.7 kcal/mol

reactant: C[S-].FC(F)(F)OC1CS1
product: CSC(C[S-])OC(F)(F)F
barrier: 10.8 ± 0.7 kcal/mol
reaction energy: -17.9 ± 0.7 kcal/mol

reactant: C[S-].FC(F)(F)OC1CS1
product: C=COC(F)(F)F.CS[S-]
barrier: 43.3 ± 2.1 kcal/mol
reaction energy: -10.0 ± 0.7 kcal/mol

reactant: C[S-].FC(F)(F)OC1CS1
product: CSC(F)(F)F.O=CC[S-]
barrier: 61.9 ± 0.7 kcal/mol
reaction energy: -3.8 ± 0.7 kcal/mol

reactant: C1CS1.[F-]
product: FCC[S-]
barrier: 1.8 ± 0.3 kcal/mol
reaction energy: -20.7 ± 0.3 kcal/mol

reactant: C1CS1.[F-]
product: C=C[S-].F
barrier: 26.3 ± 0.3 kcal/mol
reaction energy: -32.1 ± 0.3 kcal/mol

reactant: CCC1CS1.[C-]#N
product: CCC([S-])CC#N
barrier: 10.1 ± 0.5 kcal/mol
reaction energy: -26.6 ± 0.5 kcal/mol

reactant: CCC1CS1.[C-]#N
product: CCC(C#N)C[S-]
barrier: 14.3 ± 0.5 kcal/mol
reaction energy: -24.6 ± 0.5 kcal/mol

reactant: CCC1CS1.[C-]#N
product: C#N.CC/C=C\[S-]
barrier: 47.1 ± 0.5 kcal/mol
reaction energy: -10.6 ± 0.5 kcal/mol

reactant: C1O[C@@H]1[C@@H]1CS1.[CH2-]C#N
product: N#CCC[C@H]([S-])[C@@H]1CO1
barrier: 6.6 ± 0.6 kcal/mol
reaction energy: -47.9 ± 0.6 kcal/mol

reactant: C1O[C@@H]1[C@@H]1CS1.[CH2-]C#N
product: N#CC[C@H](C[S-])[C@@H]1CO1
barrier: 9.1 ± 0.6 kcal/mol
reaction energy: -44.0 ± 0.7 kcal/mol

reactant: C1O[C@@H]1[C@@H]1CS1.[CH2-]C#N
product: [CH2-]O[C@H](CC#N)[C@@H]1CS1
barrier: 42.1 ± 0.8 kcal/mol
reaction energy: +7.9 ± 0.6 kcal/mol

reactant: SC1CS1.[Cl-]
product: ClC1CS1.[SH-]
barrier: 52.4 ± 0.3 kcal/mol
reaction energy: +27.3 ± 0.3 kcal/mol

reactant: C[S-].[SiH3]C1CS1
product: C=C[SiH3].CS[S-]
barrier: 0.4 ± 0.4 kcal/mol
reaction energy: -13.1 ± 0.4 kcal/mol

reactant: C[S-].[SiH3]C1CS1
product: CSCC([SiH3])[S-]
barrier: 27.2 ± 0.4 kcal/mol
reaction energy: -27.1 ± 0.4 kcal/mol

reactant: C[S-].[SiH3]C1CS1
product: C=C([SiH3])[S-].CS
barrier: 31.2 ± 0.4 kcal/mol
reaction energy: -20.4 ± 0.5 kcal/mol

reactant: NC1CS1.[Cl-]
product: NC([S-])CCl
barrier: 12.6 ± 0.3 kcal/mol
reaction energy: +8.7 ± 0.3 kcal/mol

reactant: CC(C)C1CS1.[F-]
product: CC(C)C([S-])CF
barrier: 6.4 ± 0.5 kcal/mol
reaction energy: -14.2 ± 0.5 kcal/mol

reactant: CC(C)C1CS1.[F-]
product: CC(C)C(F)C[S-]
barrier: 8.7 ± 0.5 kcal/mol
reaction energy: -12.7 ± 0.5 kcal/mol

reactant: CC(C)C1CS1.[F-]
product: CC(C)=CC[S-].F
barrier: 9.1 ± 0.5 kcal/mol
reaction energy: -6.9 ± 0.5 kcal/mol

reactant: CC(C)C1CS1.[F-]
product: C=CC(C)C.F[S-]
barrier: 22.9 ± 0.5 kcal/mol
reaction energy: +19.4 ± 0.5 kcal/mol

reactant: CC(C)C1CS1.[F-]
product: C=C([S-])C(C)C.F
barrier: 30.5 ± 0.6 kcal/mol
reaction energy: -24.6 ± 0.5 kcal/mol

reactant: CC(=O)OC1CS1.O=P([O-])(O)O
product: C=COC(C)=O.O=P(O)(O)O[S-]
barrier: 32.4 ± 0.9 kcal/mol
reaction energy: +25.9 ± 0.8 kcal/mol

reactant: CC(=O)OC1CS1.O=P([O-])(O)O
product: CC(=O)OC(C[S-])OP(=O)(O)O
barrier: 34.4 ± 0.8 kcal/mol
reaction energy: -12.4 ± 0.8 kcal/mol

reactant: CC(=O)OC1CS1.O=P([O-])(O)O
product: [CH2-]SC(OC(C)=O)OP(=O)(O)O
barrier: 58.5 ± 0.8 kcal/mol
reaction energy: +46.7 ± 0.9 kcal/mol

reactant: BrC1CS1.C[O-]
product: BrC1[CH-]S1.CO
barrier: 1.0 ± 0.4 kcal/mol
reaction energy: -2.4 ± 0.4 kcal/mol

reactant: CSC1CS1.[Br-]
product: CBr.[S-]C1CS1
barrier: 34.5 ± 0.4 kcal/mol
reaction energy: +27.8 ± 0.5 kcal/mol

reactant: CC(=O)C1CS1.[CH2-]C#N
product: CC(=O)C(C[S-])CC#N
barrier: 2.1 ± 0.6 kcal/mol
reaction energy: -42.5 ± 0.6 kcal/mol

reactant: CC(=O)C1CS1.[CH2-]C#N
product: CC(=O)C([S-])CCC#N
barrier: 6.0 ± 0.6 kcal/mol
reaction energy: -47.3 ± 0.6 kcal/mol

reactant: CC(=O)C1CS1.[CH2-]C#N
product: C/C([O-])=C1/CS1.CC#N
barrier: 10.1 ± 0.6 kcal/mol
reaction energy: -2.1 ± 0.6 kcal/mol